Partners for N#CCc1ccc(C(F)(F)F)cc1: lowest computed barriers found (gas phase, no zero-point energy; relative to separate molecules; closed-shell steps only; ±1.1 kcal/mol)

barrier and reaction energy in kcal/mol
hydroxylamine → N=C(Cc1ccc(C(F)(F)F)cc1)NO   51.5   -13.1
hydrogen sulfide → N=C(S)Cc1ccc(C(F)(F)F)cc1   49.6   -7.3
borane → BC1C=C(CC#N)CC=C1C(F)(F)F   38.7   -2.8
formonitrile oxide → FC(F)(F)c1ccc(Cc2ncno2)cc1   14.2   -53.9
ozone → N#CCC1=CC=C(C(F)(F)F)[C@@H]2OOO[C@H]12   17.3   -22.4
hydrazine → N=C(Cc1ccc(C(F)(F)F)cc1)NN   52.3   -17.2